[1,4] hydrogen shift, calculated (electronic energies, gas phase; closed-shell steps only)

barrier in kcal/mol
C=NNSC(=O)CC | C=NN=S=C(O)CC | 40.3 ± 0.6
CC(=C=CN)N=O | C/C(C#CN)=[NH+]\[O-] | 49.3 ± 0.7
N#CN1CSC1=C=O | N#C[N+]1=CS/C1=C\[O-] | 50.4 ± 0.6
C=C1O/C(=C\N=O)SN1C | [CH2-][N+]1=C(C)O/C(=C\N=O)S1 | 52.9 ± 0.7
C=NC1C(=O)NN=C1C | C=[NH+]C1C(C)=NN=C1[O-] | 62.4 ± 0.6
C=C1O/[B-](=C/N)C(C)=[O+]1 | C=C1OB(CN)C(=C)O1 | 66.4 ± 2.1